Calculated reactions, lowest barriers found (gas phase, no zero-point energy; products apart; machine-learned potential)

{
 "reactant": "C=C1COC12CC=C2C",
 "reactions_kj_mol": [
  {
   "product": "C=C/C(C)=C1/OCC1=C",
   "barrier": 119,
   "reaction_energy": -52,
   "error": 2,
   "type": "ring opening"
  },
  {
   "product": "C#CCOC1=C(C)CC1",
   "barrier": 263,
   "reaction_energy": 51,
   "error": 2
  },
  {
   "product": "C=C(CO)C1=C(C)C=C1",
   "barrier": 269,
   "reaction_energy": 86,
   "error": 8
  },
  {
   "product": "C=CCOC1=CC=C1C",
   "barrier": 344,
   "reaction_energy": 134,
   "error": 8
  }
 ]
}

* * *

{
 "reactant": "C[Si](C)(N)S",
 "reactions_kj_mol": [
  {
   "product": "C[Si](C)([NH3+])[S-]",
   "barrier": 120,
   "reaction_energy": 51,
   "error": 2,
   "type": "[1,3] hydrogen shift"
  },
  {
   "product": "C.C[Si](N)=S",
   "barrier": 211,
   "reaction_energy": 66,
   "error": 1,
   "type": "loss of methane"
  },
  {
   "product": "[CH2-][Si](C)([NH3+])S",
   "barrier": 284,
   "reaction_energy": 237,
   "error": 2,
   "type": "[1,3] hydrogen shift"
  },
  {
   "product": "C[Si](C)=N.S",
   "barrier": 285,
   "reaction_energy": 282,
   "error": 2,
   "type": "loss of hydrogen sulfide"
  },
  {
   "product": "C=[Si](C)N.S",
   "barrier": 316,
   "reaction_energy": 290,
   "error": 2,
   "type": "loss of hydrogen sulfide"
  },
  {
   "product": "C[SiH](N)CS",
   "barrier": 406,
   "reaction_energy": 128,
   "error": 2
  }
 ]
}